Computed reactions and their energies (electronic energies, gas phase; relative to separate molecules; ±0.04 eV)

{"reactant": "C=C1CC1CC.CB1SC1C=O", "reactions_ev": [{"product": "CCC1CC12C[S+]2B(C)/C=C\\[O-]", "reaction_energy": -0.1}]}